Calculated reactions, lowest barriers found (gas phase, electronic energies; reactants and products apart)

# NCC(Br)CCF

| product | barrier (kcal/mol) | reaction energy (kcal/mol) |
|---|---|---|
| Br.N/C=C/CCF | 55 ± 1 | 17 ± 1 |
| Br.NC/C=C\CF | 59 ± 1 | 24 ± 1 |
| C=CC(Br)CN.F | 62 ± 1 | 12 ± 1 |
| BrC1CCNC1.F | 64 ± 1 | 2 ± 1 |
| [NH3+]C[C-](Br)CCF | 66 ± 1 | 60 ± 1 |
| C=CCN.FCBr | 81 ± 1 | 30 ± 1 |
| C=N.FCCCBr | 110 ± 1 | 23 ± 1 |

# CCC/C(SC)=C(\N)[SiH2]CF

| product | barrier (kcal/mol) | reaction energy (kcal/mol) |
|---|---|---|
| CCCC([C]N)(C[SiH2]F)SC | 48 ± 1 | -16 ± 1 |
| CCC/C(SC)=C(\[NH3+])[SiH-]CF | 67 ± 1 | 49 ± 1 |
| CCCC(SC)C(=N)[SiH2]CF | 68 ± 1 | 3 ± 1 |
| C=C(SC)C(=N)[SiH2]CF.CC | 69 ± 1 | 25 ± 1 |
| CCC/C(=C\N[SiH2]CF)SC | 76 ± 1 | -10 ± 1 |
| CCC=C=C(N)[SiH2]CF.CS | 86 ± 1 | 39 ± 1 |
| CCC.CS[C]C(=N)[SiH2]CF | 92 ± 1 | 64 ± 1 |

# C=CCN.C=P

| product | barrier (kcal/mol) | reaction energy (kcal/mol) |
|---|---|---|
| N/C=C/CCP | 21 ± 1 | -30 ± 1 |
| C=PCCCN | 29 ± 1 | -27 ± 1 |
| NCC1CPC1 | 31 ± 2 | -32 ± 1 |
| C=CCCPN | 40 ± 1 | -38 ± 1 |

# C=C[Si](C)(C)C.FB(F)F

| product | barrier (kcal/mol) | reaction energy (kcal/mol) |
|---|---|---|
| C=CB(F)F.C[Si](C)(C)F | 31 ± 1 | -9 ± 1 |
| C[Si](C)(C)C(F)CB(F)F | 34 ± 1 | 20 ± 1 |
| C=C[Si](C)(C)F.CB(F)F | 39 ± 1 | -6 ± 1 |
| C[Si](C)(C)/C=C/B(F)F.F | 52 ± 1 | 28 ± 1 |

# C=C/C(=C\N)C(=C)CC

| product | barrier (kcal/mol) | reaction energy (kcal/mol) |
|---|---|---|
| C=C(CC)/C(C=N)=C/C | 31 ± 1 | 0 ± 1 |
| C=C(CC)C1=CCC1N | 50 ± 1 | 9 ± 1 |
| C=C/C(C=N)=C(\C)CC | 79 ± 1 | 1 ± 1 |

# CC/C(Cl)=C(\O)OC

| product | barrier (kcal/mol) | reaction energy (kcal/mol) |
|---|---|---|
| CCC(Cl)=C=O.CO | 43 ± 1 | 19 ± 1 |
| C.C=C(Cl)C(=O)OC | 59 ± 1 | -6 ± 1 |
| CCC(C)(Cl)C(=O)O | 68 ± 1 | -40 ± 1 |
| CC=C=C(O)OC.Cl | 78 ± 1 | 30 ± 1 |